Calculated reactions and barriers (gas phase, electronic energies; products apart; closed-shell steps only)

reactant: FC(F)(F)N1CC[CH:2]=[CH:1]1
product: FC(F)(F)N1CC[CH2:2][C:1]1
bonds: broken C1-H3; formed C2-H3
barrier: 64.2 ± 0.6 kcal/mol
reaction energy: 34.0 ± 0.6 kcal/mol

reactant: FC(F)(F)[N:2]1C=[CH:3]C[CH2:1]1
product: FC(F)(F)/[N:2]=C/[CH:3]1C[CH2:1]1
bonds: broken C1-N2; formed C1-C3
barrier: 68.2 ± 0.6 kcal/mol
reaction energy: 14.4 ± 0.6 kcal/mol

reactant: FC(F)(F)[N:1]1C=C[CH2:2]C1
product: FC(F)(F)[NH+:1]1C=C[CH-:2]C1
bonds: broken C2-H3; formed N1-H3
barrier: 76.6 ± 0.6 kcal/mol
reaction energy: 62.8 ± 0.6 kcal/mol

reactant: C1=[CH:2]CC[N:1]1[O:3]c1cccc[cH:4]1
product: C1=CC(=[O:3])[C@@H:4]([C@@H:2]2C=[N:1]CC2)C=C1
bonds: broken N1-O3; formed C2-C4
barrier: 18.5 ± 0.9 kcal/mol
reaction energy: -26.8 ± 0.8 kcal/mol

reactant: C1=[CH:2]CC[N:1]1[O:3]c1ccccc1
product: C1=[N:1]CC[CH:2]1[O:3]c1ccccc1
bonds: broken N1-O3; formed C2-O3
barrier: 23.1 ± 2.2 kcal/mol
reaction energy: -35.4 ± 0.8 kcal/mol

reactant: c1c[cH:4]c(ON2CC[CH:2]=[CH:1]2)c[cH:3]1
product: C1=C[C@H:4]2C3=C[C@@H:3]1[C@@H:2]1CCN(O3)[C@@H:1]12
bonds: formed C1-C4, C2-C3
barrier: 64.0 ± 0.8 kcal/mol
reaction energy: 39.4 ± 0.8 kcal/mol

reactant: C1=[CH:1]N([c:3]2cccc[cH:4]2)C[CH2:2]1
product: C1=C[C@:3]2(N3C[CH:2]=C[C@@H:1]32)[CH2:4]C=C1
bonds: broken C2-H5; formed C1-C3, C4-H5
barrier: 71.8 ± 0.9 kcal/mol
reaction energy: 42.7 ± 0.8 kcal/mol

reactant: C1=C[N:3]([CH2:2][OH:1])CC1
product: C1=C[NH:3]CC1.[O:1]=[CH2:2]
bonds: broken O1-H4, C2-N3; formed N3-H4
barrier: 43.8 ± 0.5 kcal/mol
reaction energy: 19.9 ± 0.5 kcal/mol

reactant: C1=[CH:2]CC[N:1]1[CH2:3][OH:4]
product: C1=[N:1]CC[CH2:2]1.[CH2:3]=[O:4]
bonds: broken N1-C3, O4-H5; formed C2-H5
barrier: 45.8 ± 0.5 kcal/mol
reaction energy: 13.4 ± 0.5 kcal/mol

reactant: OC[N:2]1C=[CH:3]C[CH2:1]1
product: OC/[N:2]=C/[CH:3]1C[CH2:1]1
bonds: broken C1-N2; formed C1-C3
barrier: 70.4 ± 2.1 kcal/mol
reaction energy: 14.5 ± 0.5 kcal/mol

reactant: C1=CN([CH2:1][OH:2])CC1
product: C1=CN([CH:1]=[O:2])CC1.[H:3][H:4]
bonds: broken C1-H3, O2-H4; formed H3-H4
barrier: 76.6 ± 0.5 kcal/mol
reaction energy: 9.1 ± 0.5 kcal/mol

reactant: C1C[CH:3]=[CH:2]N1C[OH:1]
product: C1C[CH:3]2[O:1]CN1[CH2:2]2
bonds: broken O1-H4; formed O1-C3, C2-H4
barrier: 82.8 ± 2.1 kcal/mol
reaction energy: 0.2 ± 0.5 kcal/mol